Substituent effects on [R]NC(=O)NC(C)C ([1,3] hydrogen shift), computed (gas phase, no zero-point energy; lowest routes found; ±0.6 kcal/mol)

R = vinyl: C=CNC(=O)NC(C)C → C=CN/C(O)=N\C(C)C

| R | barrier (kcal/mol) | reaction energy (kcal/mol) |
|---|---|---|
| mercapto | 51.1 | 20.4 |
| H | 46.7 | 15.5 |
| cyanomethyl | 48.4 | 18.4 |
| cyclopropyl | 50.6 | 20.4 |
| vinyl | 46.5 | 16.4 |